Calculated relative energies of isomers, kJ/mol (gas phase, no zero-point energy; best shapes found; from a machine-learned potential)

| isomer | energy |
|---|---|
| CCc1cc(C)[nH]c1C | 0 |
| CCC1=CC(C)=NC1C | 46 ± 3 |
| C=C1NC(C)C=C1CC | 76 ± 3 |

| isomer | energy |
|---|---|
| O=C/C=C/C(O)O | 0 |
| O/C=C/C=C(O)O | 16 ± 1 |
| O=CC[C@@H]1O[C@@H]1O | 64 ± 1 |
| O/C=C\[C@@H]1O[C@@H]1O | 67 ± 1 |
| O/C=C\[C@@H]1O[C@H]1O | 77 ± 1 |
| OC=C=CC(O)O | 103 ± 1 |
| OC(O)C1C=CO1 | 106 ± 1 |
| OC(O)C1=CC1O | 173 ± 1 |

| isomer | energy |
|---|---|
| CC#C/C(O)=C\C=C(/O)B(O)O | 0 |
| CC=C=C(O)/C=C\C(=O)B(O)O | 4 ± 4 |
| CC#C[C@@H]1C=C[C@@](O)(B(O)O)O1 | 17 ± 4 |
| CC#CC(O)/C=C\C(=O)B(O)O | 42 ± 4 |
| CC1=C2[C@@H](C=C(B(O)O)O1)[C@H]2O | 57 ± 4 |

| isomer | energy |
|---|---|
| O=C(/C=C/C(O)Br)OC(F)(F)F | 0 |
| O=C(C[C@@H]1O[C@@H]1Br)OC(F)(F)F | 62 ± 4 |
| O=C(C[C@@H]1O[C@H]1Br)OC(F)(F)F | 66 ± 4 |
| OC(=C=CC(O)Br)OC(F)(F)F | 172 ± 4 |